Easiest reactions found, calculated (gas phase, no zero-point energy; reactants and products apart; closed-shell steps only; from a machine-learned potential)

reaction, reaction energy, barrier (kcal/mol)
CN1[C@@H]2B[C@@H]21.NC(=O)N=O -> CN1C2[BH-]([NH2+]C(=O)N=O)C21 | -10.0 ± 2.3 | 9.8 ± 2.1
O=C=NC(S)CF -> O=C(S)/N=C/CF | 9.1 ± 0.5 | 46.5 ± 0.5
O=C=NC(S)CF -> FCC=S.N=C=O | 17.3 ± 0.5 | 48.4 ± 0.5
O=C=NC(S)CF -> FCC=S.N#CO | 42.0 ± 0.5 | 51.9 ± 0.5
O=C=NC(S)CF -> O=C(F)/N=C\CS | -0.3 ± 0.5 | 57.5 ± 0.5
O=C=NC(S)CF -> F/C=C\S.N#CO | 40.0 ± 0.5 | 59.1 ± 0.6
O=C=NC(S)CF -> F/C=C/S.N#CO | 41.8 ± 0.5 | 62.5 ± 0.5
O=C=NC(S)CF -> C=C(S)N=C=O.F | 8.8 ± 0.5 | 65.7 ± 0.5
O=C=NC(S)CF -> CF.O=C=NC=S | 21.2 ± 0.5 | 86.8 ± 0.5
C[C@@H]1N[C@@]1(S)C(=O)F -> CC(N)C(=S)C(=O)F | -9.2 ± 0.6 | 32.6 ± 0.6
C[C@@H]1N[C@@]1(S)C(=O)F -> C/C=[NH+]\C(S)=C(\[O-])F | 6.9 ± 0.6 | 33.4 ± 0.6
C[C@@H]1N[C@@]1(S)C(=O)F -> C/C=[NH+]/C(S)=C(\[O-])F | 0.9 ± 0.6 | 39.3 ± 0.6
C[C@@H]1N[C@@]1(S)C(=O)F -> C[C@@H]1N[C@]12SC2=O.F | 32.4 ± 0.6 | 43.0 ± 0.6
C[C@@H]1N[C@@]1(S)C(=O)F -> C[C@@H]1N[C@]12S[C@]2(O)F | 26.8 ± 0.6 | 43.9 ± 0.6
C[C@@H]1N[C@@]1(S)C(=O)F -> CC=N.O=C(F)C=S | 14.5 ± 0.6 | 69.4 ± 0.7
C[C@@H]1N[C@@]1(S)C(=O)F -> CC1N=C1C(=O)F.S | 32.4 ± 0.6 | 69.6 ± 0.6
C[C@@H]1N[C@@]1(S)C(=O)F -> C[C@@H]1N2[C@@]1(S)[C@]2(O)F | 29.4 ± 0.6 | 75.2 ± 0.6
C[C@@H]1N[C@@]1(S)C(=O)F -> C/C=N/C(S)C(=O)F | -9.0 ± 0.6 | 77.4 ± 0.6
CCSC1=C(C)NCC1 -> C=C.CC1NCCC1=S | 29.0 ± 0.6 | 51.3 ± 0.6
CCSC1=C(C)NCC1 -> CC[C@@]12CCN[C@]1(C)S2 | -6.0 ± 0.6 | 65.4 ± 0.7
CCSC1=C(C)NCC1 -> C[C@@H]1NCC[C@@]12CCS2 | 5.5 ± 0.7 | 102.6 ± 0.6
CCSC1=C(C)NCC1 -> C=N/C(C)=C(\C)SCC | 17.7 ± 0.6 | 111.2 ± 0.6
C=C=NC(=N)C(C)P(C)N -> CC#N.CC(C#N)P(C)N | -25.3 ± 0.7 | 23.9 ± 0.7
C=C=NC(=N)C(C)P(C)N -> C=C=N/C(N)=C(\C)P(C)N | 1.1 ± 0.7 | 63.1 ± 0.7
C=C=NC(=N)C(C)P(C)N -> CC(c1ncc[nH]1)P(C)N | -42.1 ± 0.7 | 66.8 ± 0.7
C=C=NC(=N)C(C)P(C)N -> C=C=NC(=N)CC.CP=N | 31.2 ± 0.7 | 86.9 ± 0.7
CC1=NCSC1=C=CO -> CC1=NCS/C1=C\C=O | -27.1 ± 0.6 | 42.2 ± 0.6
CC1=NCSC1=C=CO -> C/C(C#CC=O)=N/CS | 22.2 ± 0.6 | 46.5 ± 0.6
CC1=NCSC1=C=CO -> CC1=[NH+]CSC1=C=C[O-] | 31.3 ± 0.7 | 62.4 ± 0.6
CC1=NCSC1=C=CO -> Cc1ncsc1/C=C\O | -31.2 ± 0.6 | 74.6 ± 0.6
CC1=NCSC1=C=CO -> Cc1ncsc1/C=C/O | -29.4 ± 0.6 | 74.6 ± 0.6
CC1=NCSC1=C=CO -> C=C1NCSC1=C=CO | 14.3 ± 0.6 | 75.2 ± 0.6
CC1=NCSC1=C=CO -> C=C=NCSC#CCO | 44.7 ± 0.6 | 76.0 ± 0.6
CC1=NCSC1=C=CO -> C/C=N/CSC#CC=O | 22.0 ± 0.6 | 82.6 ± 0.6
CC[Si](C)(C)C(C)O -> CC[Si](C)(O)C(C)C | -35.8 ± 0.6 | 62.5 ± 0.6
CC[Si](C)(C)C(C)O -> CCC(C)[Si](C)(C)O | -38.0 ± 0.6 | 63.2 ± 0.6
CC[Si](C)(C)C(C)O -> C=C[Si](C)(C)CC.O | 9.2 ± 0.6 | 65.6 ± 0.6
CC[Si](C)(C)C(C)O -> C.CC[Si](C)(C)C=O | 14.8 ± 0.6 | 90.1 ± 0.6
CC[Si](C)(C)C(C)O -> C.C=[Si](CC)C(C)O | 52.5 ± 0.6 | 93.7 ± 0.6
CC[Si](C)(C)C(C)O -> C=[Si](C)CC.CCO | 48.7 ± 0.6 | 93.9 ± 0.6
CC[Si](C)(C)C(C)O -> C.C/C=[Si](\C)C(C)O | 52.1 ± 0.6 | 97.2 ± 0.6
C=CC1(C)NCPCO1 -> C=C/C(C)=N\CPCO | 3.5 ± 0.6 | 45.9 ± 0.7
C=CC1(C)NCPCO1 -> C=C/C(C)=N/CPCO | 6.7 ± 0.6 | 49.3 ± 0.6
C=CC1(C)NCPCO1 -> C=CC(C)(O)NCP=C | 9.7 ± 0.7 | 57.5 ± 0.6
C=CC1(C)NCPCO1 -> CC12CCP(CN1)CO2 | -23.7 ± 0.6 | 87.1 ± 0.7